Easiest reactions found, calculated (gas phase, no zero-point energy; products apart; from a machine-learned potential)

Reactions of C=C(C)CCOCNCCl
→ C=NCOCCC(=C)C.Cl: reaction energy 0.80 ± 0.03 eV, barrier 1.27 ± 0.03 eV
→ C=C(C)CCO.C=NCCl: reaction energy 0.67 ± 0.03 eV, barrier 2.63 ± 0.03 eV
→ C=C(C)CCOC.N=CCl: reaction energy 0.81 ± 0.03 eV, barrier 3.72 ± 0.03 eV
→ C=C(C)CCOCCl.C=N: reaction energy 0.93 ± 0.03 eV, barrier 4.32 ± 0.03 eV

---

Reactions of CCC(=C=O)CC(=O)CNC
→ CCC1C=C(CNC)OC1=O: reaction energy -0.90 ± 0.03 eV, barrier 1.63 ± 0.04 eV
→ CCC1(C=O)CNCC(=O)C1: reaction energy -0.86 ± 0.03 eV, barrier 2.49 ± 0.03 eV
→ C=NC.CCC(C)=C=O.[C-]#[O+]: reaction energy 1.05 ± 0.03 eV, barrier 3.61 ± 0.03 eV

---

Reactions of C=CC(=S)[C@@](C)(CC)[C@@H](O)S
→ C=C/C(S)=C(/C)CC.OC=S: reaction energy 0.40 ± 0.03 eV, barrier 1.16 ± 0.03 eV
→ C=C/C(S)=C(\C)CC.O=CS: reaction energy 0.35 ± 0.03 eV, barrier 1.38 ± 0.03 eV
→ C=CC(=S)C(C)(C=S)CC.O: reaction energy 0.52 ± 0.03 eV, barrier 1.85 ± 0.03 eV
→ C/C=C1\SS[C@H](O)[C@]1(C)CC: reaction energy -0.97 ± 0.03 eV, barrier 2.02 ± 0.03 eV
→ CC[C@]1(C)C(=S)[C@@H](C)O[C@H]1S: reaction energy -0.67 ± 0.03 eV, barrier 2.48 ± 0.03 eV
→ C/C=C(\C)C(O)S.C=CC=S: reaction energy 1.00 ± 0.03 eV, barrier 2.62 ± 0.03 eV

---

Reactions of NC(=C=CC[SiH3])CNS
→ [NH2+]=C(/C=C/C[SiH3])CN[S-]: reaction energy -0.14 ± 0.09 eV, barrier 1.03 ± 0.03 eV
→ N=C(/C=C\C[SiH3])CNS: reaction energy -0.74 ± 0.03 eV, barrier 2.27 ± 0.03 eV
→ C#CC(N)CNS.C=[SiH2]: reaction energy 2.22 ± 0.03 eV, barrier 2.90 ± 0.03 eV
→ C#CC(=N)CNS.C[SiH3]: reaction energy 0.86 ± 0.03 eV, barrier 3.47 ± 0.03 eV